Calculated reactions, lowest barriers found (electronic energies, gas phase; products apart, ions in contact; closed-shell steps only; ±0.6 kcal/mol)

O=S(=O)([O-])OCCCl

| product | barrier (kcal/mol) | reaction energy (kcal/mol) |
|---|---|---|
| O=S1(=O)OCCO1.[Cl-] | 23.4 | 11.6 |
| C=COS(=O)(=O)[O-].Cl | 46.0 | 3.5 |
| C=CCl.O=S(=O)([O-])O | 46.3 | 10.9 |

* * *

CC(C)(C)CO[N+](=O)[O-]

| product | barrier (kcal/mol) | reaction energy (kcal/mol) |
|---|---|---|
| CC(C)(C)C=O.O=NO | 45.4 | -18.0 |

* * *

CC(=O)OCO[N+](=O)[O-]

| product | barrier (kcal/mol) | reaction energy (kcal/mol) |
|---|---|---|
| CC(=O)OC=O.O=NO | 42.1 | -24.6 |
| C=O.CC(=O)O[N+](=O)[O-] | 44.0 | 23.0 |

* * *

CC(C)CO[N+](=O)[O-]

| product | barrier (kcal/mol) | reaction energy (kcal/mol) |
|---|---|---|
| CC(C)C=O.O=NO | 45.8 | -17.9 |
| CC(C)OCON=O | 77.4 | -20.4 |

* * *

O=[N+]([O-])OCc1ccccc1

| product | barrier (kcal/mol) | reaction energy (kcal/mol) |
|---|---|---|
| O=Cc1ccccc1.O=NO | 42.6 | -21.9 |
| C=C1C=CC=CC1O[N+](=O)[O-] | 49.8 | 30.4 |

* * *

C=C(C)CO[N+](=O)[O-]

| product | barrier (kcal/mol) | reaction energy (kcal/mol) |
|---|---|---|
| C=C(C)C=O.O=NO | 42.5 | -22.5 |